Easiest reactions found, calculated (gas phase, no zero-point energy; reactants and products apart; closed-shell steps only; from a machine-learned potential, ±0.7 kcal/mol)

reactant: C=CC(C)C=O.ClC1OS1
product: C[C@H](C=O)[C@@H]1CS1.O=CCl
barrier: 1.2 kcal/mol
reaction energy: -41.8 kcal/mol

reactant: CC1(F)CSC(=O)O1
product: Cc1csc(=O)o1.F
barrier: 57.9 kcal/mol
reaction energy: 14.6 kcal/mol

reactant: CC1(F)CSC(=O)O1
product: C=C1CSC(=O)O1.F
barrier: 60.1 kcal/mol
reaction energy: 22.3 kcal/mol

reactant: CC1(F)CSC(=O)O1
product: C=C(F)CSC(=O)O
barrier: 66.3 kcal/mol
reaction energy: 17.9 kcal/mol

reactant: CC(C)(C)CC(=O)Cl.[CH2-][S+](C)C
product: Cl.[CH2-][S+](C)CC(=O)CC(C)(C)C
barrier: 58.1 kcal/mol
reaction energy: 1.1 kcal/mol

reactant: CC(C)(C)CC(=O)Cl.[CH2-][S+](C)C
product: [CH2-][S+](C)COC(Cl)CC(C)(C)C
barrier: 65.5 kcal/mol
reaction energy: 7.1 kcal/mol

reactant: C=CN(O)COCC(C)OC
product: C=C=NCOCC(C)OC.O
barrier: 77.7 kcal/mol
reaction energy: -16.4 kcal/mol

reactant: C=CN(O)COCC(C)OC
product: C.C=CN(O)COC(C)C=O
barrier: 94.9 kcal/mol
reaction energy: -0.8 kcal/mol